Calculated relative energies of isomers, kJ/mol (electronic energies, gas phase; best shapes found; from a machine-learned potential, ±2 kJ/mol)

| isomer | energy |
|---|---|
| C=N[C@H]1C[C@@H](C)CC(=O)S1 | 0 |
| C=C1OC=NC(CCC)S1 | 55 |
| C=C1OCN2[C@H](C)C[C@H]2S1 | 120 |
| C=CSC(=C)OC/N=C/C | 176 |

---

| isomer | energy |
|---|---|
| C#CC1CC(C(C)C)=C(C)O1 | 0 |
| C=C=C(O)CC(=C=C)C(C)C | 100 |
| C#CC(O)CC(=C=C)C(C)C | 115 |

---

| isomer | energy |
|---|---|
| C=NC(=S)/C=C/C | 0 |
| C=C/C=C(/S)N=C | 34 |
| C/C=C1/S/C1=N/C | 84 |
| C=CC1C(=S)N1C | 99 |
| C[C@@H]1CN=C2S[C@@H]21 | 105 |

---

| isomer | energy |
|---|---|
| CO[C@@H]([C@H](C)Cl)[C@@H](C)C=O | 0 |
| CC[C@@H](OC)[C@](C)(Cl)C=O | 9 |
| CO[C@@H]1[C@@H](C)[C@H](O)[C@@]1(C)Cl | 27 |